Easiest reactions found, calculated (gas phase, electronic energies; relative to separate molecules; closed-shell steps only)

From C=C=C=C(Cl)Cl.S=C1NCCO1

| product | barrier (kcal/mol) | reaction energy (kcal/mol) |
|---|---|---|
| C=C(C=C(Cl)Cl)SC1=NCCO1 | 14.0 ± 0.8 | -35.0 ± 0.8 |
| CC#CC(Cl)(Cl)SC1=NCCO1 | 29.4 ± 0.8 | -14.9 ± 0.8 |
| ClC1(Cl)C#CCSC12NCCO2 | 30.5 ± 0.8 | +7.5 ± 0.8 |

From C1CC2(CC2)SN1

| product | barrier (kcal/mol) | reaction energy (kcal/mol) |
|---|---|---|
| S=C1CCNCC1 | 67.5 ± 0.5 | -20.6 ± 0.5 |
| CCC1=CCNS1 | 68.3 ± 2.1 | -11.5 ± 0.5 |
| CCC1=S=NCC1 | 69.6 ± 0.5 | +8.0 ± 0.5 |
| C=CC1(SN)CC1 | 78.2 ± 0.5 | +8.8 ± 0.5 |
| C=NSC1(C)CC1 | 105.2 ± 0.5 | +8.3 ± 0.5 |